Computed reactions, easiest found (gas phase, no zero-point energy; relative to separate molecules; machine-learned potential, ±1.2 kJ/mol)

reaction, reaction energy, barrier (kJ/mol)
C=CO.C=COC >> COC(C)CC=O  -127  111
C=CO.C=COC >> COCCCC=O  -122  146
C=CO.C=COC >> C=CCC(O)OC  -114  252
C=CO.C=COC >> C=COCCOC  -39  261